Substituent effects on [R]CC(N)(O)S(C)(=O)=O (loss of ammonia), calculated (gas phase, electronic energies; products apart; lowest routes found; from a machine-learned potential, ±0.7 kcal/mol)

R = carboxymethyl: CS(=O)(=O)C(N)(O)CCC(=O)O → CS(=O)(=O)C(=O)CCC(=O)O.N

| R | barrier (kcal/mol) | reaction energy (kcal/mol) |
|---|---|---|
| fluoromethyl | 33.1 | +13.2 |
| acetoxy | 38.8 | +18.1 |
| carboxymethyl | 39.3 | +15.3 |
| H | 39.4 | +14.5 |
| aminomethyl | 43.6 | +17.2 |
| dimethylamino | 44.3 | +17.1 |